Computed activation energies (gas phase, electronic energies; from a machine-learned potential)

Start: CC1=NN(CO)S1

| product | barrier (kcal/mol) |
|---|---|
| CC(=S)/N=N/CO | 22.2 ± 2.1 |
| CC#N.OCN=S | 49.5 ± 2.1 |
| C=O.CC1N=NS1 | 52.2 ± 0.6 |
| CC(=S)N/N=C/O | 88.2 ± 2.1 |